[R]C(F)CC(C)=O (loss of hydrogen fluoride): computed barriers for 6 substituents R (electronic energies, gas phase; products apart; closed-shell steps only; lowest routes found; from a machine-learned potential, ±0.6 kcal/mol)

R = methylthio: CSC(F)CC(C)=O → CS/C=C/C(C)=O.F

barrier, reaction energy (kcal/mol)
- methoxy  50.1  14.7
- methylthio  51.7  9.8
- dimethylphosphino  55.2  9.0
- aminomethyl  56.5  14.5
- 4-pyridyl  57.7  9.6
- H  58.8  11.8